Calculated reactions, lowest barriers found (gas phase, electronic energies; relative to separate molecules; products apart, ions in contact; closed-shell steps only)

Start: C=CC(=C)C(N)N
→ NC(N)C1=CCC1: barrier 46 ± 1 kcal/mol, ΔE = 9 ± 1 kcal/mol
→ [CH2-]C1=CC[NH2+]C1N: barrier 50 ± 1 kcal/mol, ΔE = 43 ± 1 kcal/mol
→ C=CC(=C)C=N.N: barrier 58 ± 1 kcal/mol, ΔE = 11 ± 1 kcal/mol
→ C/C=C1/CC1(N)N: barrier 68 ± 2 kcal/mol, ΔE = 18 ± 1 kcal/mol
→ C=C[C@@]1(C)N[C@@H]1N: barrier 73 ± 1 kcal/mol, ΔE = 11 ± 1 kcal/mol
→ C=C1[C@@H](C)N[C@@H]1N: barrier 79 ± 1 kcal/mol, ΔE = 8 ± 1 kcal/mol
→ C=CC=C.N=CN: barrier 84 ± 1 kcal/mol, ΔE = 10 ± 1 kcal/mol

Start: C=C1C(Cl)=CC1CC
→ C=C=C(Cl)/C=C/CC: barrier 40 ± 1 kcal/mol, ΔE = 8 ± 1 kcal/mol
→ C=C.C=C1C=CC1Cl: barrier 66 ± 1 kcal/mol, ΔE = 29 ± 1 kcal/mol
→ CCC1=C[C@@]2(Cl)C[C@@H]12: barrier 79 ± 2 kcal/mol, ΔE = 19 ± 1 kcal/mol
→ CCC1=CC(Cl)=C1C: barrier 83 ± 1 kcal/mol, ΔE = 30 ± 1 kcal/mol
→ C#C/C(Cl)=C\CCC: barrier 107 ± 1 kcal/mol, ΔE = 8 ± 1 kcal/mol

Start: C/C=N/C=N/N
→ CC1N=CN1N: barrier 33 ± 1 kcal/mol, ΔE = 15 ± 1 kcal/mol
→ C=C/N=C\NN: barrier 56 ± 1 kcal/mol, ΔE = 8 ± 1 kcal/mol
→ C/C=N/[C-]=N/[NH3+]: barrier 57 ± 1 kcal/mol, ΔE = 49 ± 1 kcal/mol
→ C/C=N/CN=N: barrier 69 ± 1 kcal/mol, ΔE = 9 ± 1 kcal/mol

Start: NCC1CC(Cl)(Cl)NO1
→ Cl.NCC1CC(Cl)=NO1: barrier 25 ± 1 kcal/mol, ΔE = 2 ± 1 kcal/mol
→ N/C=C\CC(Cl)(Cl)NO: barrier 68 ± 1 kcal/mol, ΔE = 3 ± 1 kcal/mol
→ NC/C=C/C(Cl)(Cl)NO: barrier 82 ± 1 kcal/mol, ΔE = 13 ± 1 kcal/mol

Start: C1N[SiH2]C12CN2
→ [CH2-]/[NH+]=C1/CN[SiH2]1: barrier 44 ± 1 kcal/mol, ΔE = 19 ± 1 kcal/mol
→ N=C1CN[SiH2]C1: barrier 54 ± 2 kcal/mol, ΔE = -39 ± 1 kcal/mol
→ [SiH2-]NCC1=[NH+]C1: barrier 67 ± 2 kcal/mol, ΔE = 59 ± 2 kcal/mol
→ [H][H].[SiH-]=[NH+]CC1=NC1: barrier 74 ± 1 kcal/mol, ΔE = 47 ± 1 kcal/mol
→ [SiH2]=NCC1CN1: barrier 98 ± 1 kcal/mol, ΔE = 23 ± 1 kcal/mol

Start: CCC1OCN(C)C1=O
→ CCC(C=O)O/C=N/C: barrier 84 ± 1 kcal/mol, ΔE = 22 ± 1 kcal/mol
→ CCCC(=O)N(C)C=O: barrier 84 ± 2 kcal/mol, ΔE = -10 ± 1 kcal/mol
→ CC.C[n+]1cocc1[O-]: barrier 85 ± 1 kcal/mol, ΔE = 38 ± 1 kcal/mol
→ CCC1=C(O)N(C)CO1: barrier 85 ± 1 kcal/mol, ΔE = 32 ± 1 kcal/mol
→ CCC1=C([O-])[NH+](C)CO1: barrier 90 ± 1 kcal/mol, ΔE = 44 ± 1 kcal/mol
→ CC/C=C(\O)N(C)C=O: barrier 103 ± 1 kcal/mol, ΔE = 10 ± 1 kcal/mol

Start: CC1=CSN(C)O1
→ C/N=[S+]\C=C(\C)[O-]: barrier 14 ± 1 kcal/mol, ΔE = -17 ± 1 kcal/mol
→ CC1[C]SN(C)O1: barrier 56 ± 1 kcal/mol, ΔE = 36 ± 1 kcal/mol
→ C=NOC(C)C=S: barrier 68 ± 2 kcal/mol, ΔE = 0 ± 1 kcal/mol

Start: OC(F)c1co[nH][nH]o1
→ F.O=Cc1co[nH][nH]o1: barrier 41 ± 1 kcal/mol, ΔE = 7 ± 1 kcal/mol

Start: NOC1CN1Cl
→ C1=NC1.[Cl-].[NH2+]=O: barrier 60 ± 2 kcal/mol, ΔE = 54 ± 2 kcal/mol
→ Cl.NOC1C=N1: barrier 61 ± 2 kcal/mol, ΔE = 0 ± 1 kcal/mol

Start: CC/C(NO)=C(\N)CF
→ CCC(=N)C(N)(O)CF: barrier 27 ± 1 kcal/mol, ΔE = -44 ± 1 kcal/mol
→ C=C(N)/C(CC)=N/O.F: barrier 30 ± 1 kcal/mol, ΔE = -8 ± 1 kcal/mol
→ CCC(=N)/C(N)=C/F.O: barrier 31 ± 1 kcal/mol, ΔE = -31 ± 1 kcal/mol
→ CCC(=N)/C(N)=C\F.O: barrier 36 ± 2 kcal/mol, ΔE = -27 ± 1 kcal/mol
→ C.C=C(NO)C(=N)CF: barrier 72 ± 1 kcal/mol, ΔE = 16 ± 1 kcal/mol

Start: C#CC(=C)NC.C#CN1CC1N
→ CNC1=C=CC(N2CC2N)=CC1: barrier 29 ± 1 kcal/mol, ΔE = -46 ± 1 kcal/mol
→ C=C(NC)C1=CC(N)CN=C=C1: barrier 38 ± 1 kcal/mol, ΔE = -69 ± 1 kcal/mol

Start: CN1CCC1=S.NC1=CCC=C1
→ CN1C[C@@H]([C@@H]2C=C(N)CC2)C1=S: barrier 47 ± 1 kcal/mol, ΔE = -24 ± 1 kcal/mol
→ CN1C[C@@H]([C@@H]2CCC=C2N)C1=S: barrier 52 ± 1 kcal/mol, ΔE = -24 ± 1 kcal/mol
→ CN1C[C@@H]([C@H]2CCC=C2N)C1=S: barrier 54 ± 1 kcal/mol, ΔE = -25 ± 1 kcal/mol